Calculated reactions, lowest barriers found (gas phase, electronic energies; products apart; from a machine-learned potential)

COCCC(C)(C)Br
- Br.COCC=C(C)C: ΔE = 0.99 ± 0.03 eV, barrier 2.05 ± 0.02 eV
- Br.C=C(C)CCOC: ΔE = 1.01 ± 0.03 eV, barrier 2.08 ± 0.02 eV
- COCC(C)(C)CBr: ΔE = 0.01 ± 0.02 eV, barrier 2.79 ± 0.03 eV
- COCCC(C)CBr: ΔE = 0.10 ± 0.02 eV, barrier 2.82 ± 0.02 eV
- C=CC(C)(C)Br.CO: ΔE = 0.74 ± 0.02 eV, barrier 2.98 ± 0.02 eV

* * *

CN[C@@H]1ON[C@@]1(C)SN
- C/N=C/C(C)(NO)SN: ΔE = -0.42 ± 0.03 eV, barrier 1.67 ± 0.03 eV
- CC(=N)SN.CNC=O: ΔE = -2.31 ± 0.03 eV, barrier 1.74 ± 0.09 eV
- CN[C@@H]1O[C@@]1(C)NSN: ΔE = -1.32 ± 0.03 eV, barrier 2.03 ± 0.04 eV
- CNC1ON=C1C.NS: ΔE = 0.58 ± 0.03 eV, barrier 2.39 ± 0.03 eV